Easiest reactions found, calculated (gas phase, no zero-point energy; reactants and products apart; closed-shell steps only; from a machine-learned potential)

Reactant: CN1[C@H]2C(=O)S[C@H]21
Product: C[n+]1csc([O-])c1
Reaction energy: -25.6 ± 0.5 kcal/mol
Barrier: 34.8 ± 0.6 kcal/mol

Reactant: CN1[C@H]2C(=O)S[C@H]21
Product: C=NC1CC(=O)S1
Reaction energy: -21.3 ± 0.5 kcal/mol
Barrier: 65.3 ± 0.5 kcal/mol

Reactant: CN1[C@H]2C(=O)S[C@H]21
Product: C=NC1C=C(O)S1
Reaction energy: +1.4 ± 0.5 kcal/mol
Barrier: 68.3 ± 0.5 kcal/mol

Reactant: CN1[C@H]2C(=O)S[C@H]21
Product: C=NC1CSC1=O
Reaction energy: -19.9 ± 0.5 kcal/mol
Barrier: 69.0 ± 0.6 kcal/mol

Reactant: CN1[C@H]2C(=O)S[C@H]21
Product: CN1C=C1C(O)=S
Reaction energy: +41.0 ± 0.5 kcal/mol
Barrier: 85.9 ± 0.5 kcal/mol

Reactant: C=C(N)[SiH3]
Product: CC(=N)[SiH3]
Reaction energy: -0.7 ± 0.3 kcal/mol
Barrier: 64.8 ± 0.3 kcal/mol

Reactant: C=C(N)[SiH3]
Product: CC(N)=[SiH2]
Reaction energy: +18.4 ± 0.3 kcal/mol
Barrier: 64.9 ± 0.3 kcal/mol

Reactant: C=C(N)[SiH3]
Product: C=C([NH3+])[SiH2-]
Reaction energy: +53.0 ± 0.3 kcal/mol
Barrier: 65.0 ± 0.3 kcal/mol

Reactant: C=C(N)[SiH3]
Product: [CH-]=C([NH3+])[SiH3]
Reaction energy: +65.0 ± 0.3 kcal/mol
Barrier: 70.5 ± 0.3 kcal/mol

Reactant: C=C(N)[SiH3]
Product: NC1C[SiH2]1
Reaction energy: +15.0 ± 0.3 kcal/mol
Barrier: 75.5 ± 0.3 kcal/mol

Reactant: C=C(N)[SiH3]
Product: C=C1N[SiH2]1.[H][H]
Reaction energy: +41.9 ± 0.3 kcal/mol
Barrier: 82.3 ± 0.3 kcal/mol

Reactant: C=C(N)[SiH3]
Product: NC1=C[SiH2]1.[H][H]
Reaction energy: +43.9 ± 0.3 kcal/mol
Barrier: 91.3 ± 0.3 kcal/mol

Reactant: C#COC=C.O[si]1[bH-]co[nH+]1
Product: C#COCCO[si]1[bH-]co[nH+]1
Reaction energy: -11.3 ± 0.8 kcal/mol
Barrier: 59.5 ± 0.8 kcal/mol

Reactant: CON(C)C(C)=O
Product: C/N=C(\C)O.C=O
Reaction energy: -11.4 ± 0.5 kcal/mol
Barrier: 51.3 ± 0.5 kcal/mol

Reactant: CON(C)C(C)=O
Product: C=NC(C)=O.CO
Reaction energy: -9.5 ± 0.5 kcal/mol
Barrier: 65.3 ± 0.5 kcal/mol

Reactant: CON(C)C(C)=O
Product: C=C(O)N(C)OC
Reaction energy: +22.1 ± 0.5 kcal/mol
Barrier: 67.6 ± 0.5 kcal/mol

Reactant: C[C@H]1S[C@@H](N)/C(=C\S)N(C)S1
Product: CC(S)SN(C)/C(C=S)=C\N
Reaction energy: +3.8 ± 0.8 kcal/mol
Barrier: 23.8 ± 0.8 kcal/mol

Reactant: C[C@H]1S[C@@H](N)/C(=C\S)N(C)S1
Product: CC(S)SN(C)/C(C=N)=C/S
Reaction energy: +10.0 ± 0.8 kcal/mol
Barrier: 39.8 ± 0.8 kcal/mol

Reactant: C[C@H]1S[C@@H](N)/C(=C\S)N(C)S1
Product: C=CSN(C)/C(=C/S)C(N)S
Reaction energy: +23.0 ± 0.8 kcal/mol
Barrier: 70.6 ± 0.8 kcal/mol

Reactant: C[C@H]1S[C@@H](N)/C(=C\S)N(C)S1
Product: C/N=C(\[C@H](C)S)[C@H](N)SC=S
Reaction energy: -0.9 ± 0.8 kcal/mol
Barrier: 83.6 ± 2.1 kcal/mol

Reactant: C=C(CC(C)C)OC
Product: C=C(C)OC.C=CC
Reaction energy: +24.3 ± 0.3 kcal/mol
Barrier: 62.5 ± 0.3 kcal/mol

Reactant: C=C(CC(C)C)OC
Product: CCC(=O)CC(C)C
Reaction energy: -21.1 ± 0.3 kcal/mol
Barrier: 75.4 ± 0.3 kcal/mol

Reactant: C=C(CC(C)C)OC
Product: COC1(C)CC1(C)C
Reaction energy: +11.2 ± 0.3 kcal/mol
Barrier: 82.7 ± 2.0 kcal/mol

Reactant: C=C(CC(C)C)OC
Product: C#CCC(C)C.CO
Reaction energy: +34.8 ± 0.3 kcal/mol
Barrier: 83.1 ± 0.3 kcal/mol

Reactant: C=C(CC(C)C)OC
Product: C=CCC(C)C.C=O
Reaction energy: +17.7 ± 0.3 kcal/mol
Barrier: 85.4 ± 0.3 kcal/mol

Reactant: C=C(CC(C)C)OC
Product: CO[C@H]1C[C@H]1C(C)C
Reaction energy: +14.0 ± 0.3 kcal/mol
Barrier: 86.1 ± 0.3 kcal/mol

Reactant: C=C(CC(C)C)OC
Product: C=C=CC(C)C.CO
Reaction energy: +34.5 ± 0.4 kcal/mol
Barrier: 86.8 ± 0.3 kcal/mol